Hydrogen shift: 12 computed examples (electronic energies, gas phase; closed-shell steps only; machine-learned potential)

(reaction energy, barrier; kcal/mol)
CC1CP2COC1=C2Cl | C[C@H]1CP2C=[O+][C-]1[C@@H]2Cl | 4 ± 2 | 38 ± 2
ClC1=CNNC=C1 | ClC1=C[N-][NH+]=CC1 | 3 ± 1 | 42 ± 1
S=C1CC=C=CS1 | [S-]C1=CC=C=C[SH+]1 | 37 ± 1 | 65 ± 1
CN1CCCOCC1 | C[NH+]1C[CH-]OCCC1 | 67 ± 1 | 68 ± 1
CCC1CC(Cl)=CN1 | CCC1C=C(Cl)[CH-][NH2+]1 | 49 ± 1 | 69 ± 1
CNSC1=CN(C(C)=N)CO1 | CNSC1[CH-][N+](C(C)=N)=CO1 | 37 ± 1 | 71 ± 1
C=C1CC([SiH2]O)=CCN1 | C=C1[CH-]C([SiH2]O)=CC[NH2+]1 | 41 ± 1 | 71 ± 1
C=C1CCN(C)C1=C | C=C1[CH-]C[NH+](C)C1=C | 62 ± 1 | 75 ± 1
C#CC#CC1=C(C)CCO1 | C#C[C-]=C=C1[OH+]CC=C1C | 66 ± 1 | 79 ± 1
C/C(Cl)=C1\CNCCOC1C | C/C(Cl)=C1\C[NH2+]C[CH-]OC1C | 69 ± 1 | 80 ± 1
CN1C(=S)CCC1Cl | C[NH+]1C([S-])=CCC1Cl | 38 ± 1 | 86 ± 1
ClC12CC=NC1=CNC2 | ClC12C=[NH+][CH-]C1=NCC2 | 21 ± 1 | 100 ± 2